Easiest reactions found, calculated (gas phase, no zero-point energy; reactants and products apart; closed-shell steps only)

**C/C=C1/CCNSC1**
* C=C1CC[NH+]([S-])C1C, barrier 188 ± 9 kJ/mol, energy change 61 ± 2 kJ/mol  ([2,3] sigmatropic shift)
* C=C(CC)CCN=S, barrier 199 ± 2 kJ/mol, energy change 131 ± 9 kJ/mol
* C/C=C(\CS)CC=N, barrier 349 ± 2 kJ/mol, energy change 23 ± 2 kJ/mol
* C=NSC/C(C)=C\C, barrier 436 ± 2 kJ/mol, energy change 60 ± 2 kJ/mol

**C/N=C(/F)C#N**
* C=NC(F)=C=N, barrier 250 ± 2 kJ/mol, energy change 136 ± 2 kJ/mol  ([1,5] hydrogen shift)
* C=[NH+][C-](F)C#N, barrier 310 ± 2 kJ/mol, energy change 140 ± 2 kJ/mol  ([1,2] hydrogen shift)
* C#N.C=N[C]F, barrier 318 ± 2 kJ/mol, energy change 254 ± 2 kJ/mol  (loss of hydrogen cyanide)

**CC#CCS.FB(F)F**
* CC1=C([B-](F)(F)F)C[SH+]1, barrier 121 ± 3 kJ/mol, energy change 85 ± 3 kJ/mol
* C/C(F)=C(\CS)B(F)F, barrier 123 ± 3 kJ/mol, energy change 8 ± 3 kJ/mol
* CC#CCSB(F)F.F, barrier 175 ± 3 kJ/mol, energy change 75 ± 3 kJ/mol

**CO[C@H]1CNC[C@@]1(Br)C#N**
* Br.COC1CNC=C1C#N, barrier 247 ± 9 kJ/mol, energy change 30 ± 3 kJ/mol  (loss of hydrogen bromide)
* CO.N#CC1(Br)C=CNC1, barrier 324 ± 3 kJ/mol, energy change 48 ± 3 kJ/mol  (loss of methanol)
* CO[C@H]1CN2C[C@@]1(Br)C2=N, barrier 392 ± 3 kJ/mol, energy change 128 ± 3 kJ/mol